Isomers, calculated energies in kcal/mol (gas phase, no zero-point energy; best shapes found; machine-learned potential, ±0.8 kcal/mol)

isomer,energy
COC(=O)[C@H]1CP(C)C[C@H]1O,0.0
CP(C)C[C@H]1C(=O)OC[C@H]1O,3.9
COC(=O)/C(=C\O)CP(C)C,7.4
CC(=O)OC(C=O)CP(C)C,9.2
COC(=O)C(C=O)CP(C)C,12.8